[1,5] shift of a group, calculated reaction energy and barrier (gas phase, no zero-point energy; closed-shell steps only)

reaction energy, barrier in kcal/mol
NC1OC=NC(=S)C1=O → NC1S/C(=N/C=O)C1=O: -0.2 ± 0.6, 16.0 ± 0.7
CC1=C(F)N=C(O)C1N → CC1(N)C=C(O)N=C1F: +2.6 ± 0.6, 68.4 ± 0.7
BC(O)=C=CC#CC=C → BC(=C=CC#CO)C=C: +8.6 ± 0.6, 43.6 ± 0.7
CC(=O)/C(C)=C(/C)CCBr → C=C(C)/C(C)=C(/C)OCBr: +22.3 ± 0.7, 70.8 ± 2.1
CC(=N/CCl)/C(N)=C\N → C=N/C(C)=C(/N)C(N)Cl: -3.2 ± 0.6, 24.4 ± 0.6
CC(Br)C(=C=C=S)CF → C/C=C(/C#CSBr)CF: +5.4 ± 0.6, 44.6 ± 2.1
C=C=C1C=C(Br)C(Cl)CC1=O → C=C(Cl)C1=CC(Br)=CCC1=O: -14.8 ± 0.8, 52.1 ± 0.8
O=C1C=C(O)OC(=S)C1=O → O=C(O)/C=C1/OC(=S)C1=O: +2.5 ± 0.7, 47.6 ± 0.9
C=N/C(C)=C1/C(=N)C1CC → CCC1CN=C(C)C1=C=N: -44.9 ± 0.7, 27.7 ± 0.7
CC1=C(F)N=C(O)C1N → CC1=CC(N)(O)N=C1F: -2.3 ± 0.6, 40.2 ± 0.7
CC/N=C(SF)/C(C)=C\NC → CCN(C)/C(SF)=C(/C)C=N: +6.8 ± 0.8, 76.8 ± 0.8
CC/C(C)=C(/C)C#CO → C=C(C)C(C)=C=C(C)O: -13.5 ± 0.4, 74.3 ± 0.4